Computed reactant, transition state and product (electronic energies, gas phase; ±0.5 kcal/mol)

C=C(/C=N\O)CO → C/C(=C\N=O)CO ([1,5] hydrogen shift)

14
reactant, positions in Å
C 1.200 0.049 0.667
C -0.051 -0.173 0.250
C -1.213 0.617 0.704
N -1.356 1.892 0.718
O -0.292 2.650 0.278
C -0.403 -1.300 -0.691
O 0.702 -2.049 -1.139
H 1.427 0.828 1.382
H 2.006 -0.588 0.336
H -2.100 0.083 1.026
H 0.401 2.046 -0.030
H -0.979 -0.898 -1.530
H -1.054 -2.001 -0.167
H 1.204 -1.509 -1.753

14
transition state, 31.2 kcal/mol above the reactant
C 1.124 0.366 0.499
C -0.176 -0.144 0.300
C -1.288 0.681 0.563
N -1.190 2.008 0.403
O -0.041 2.567 0.443
C -0.426 -1.420 -0.473
O 0.722 -1.963 -1.083
H 1.355 0.723 1.499
H 1.934 -0.177 0.030
H -2.303 0.315 0.508
H 0.852 1.570 0.185
H -1.226 -1.265 -1.200
H -0.778 -2.171 0.238
H 0.932 -1.440 -1.859

14
product, +10.2 kcal/mol relative to the reactant
C 1.209 0.399 0.538
C -0.175 0.007 0.128
C -1.227 0.833 -0.016
N -1.217 2.253 0.130
O -0.368 2.688 0.891
C -0.377 -1.452 -0.186
O 0.467 -1.891 -1.237
H 1.285 0.411 1.626
H 1.920 -0.324 0.145
H -2.173 0.472 -0.396
H 1.469 1.398 0.198
H -1.427 -1.654 -0.409
H -0.093 -2.048 0.682
H 0.197 -1.443 -2.042

Bond lengths, start to saddle to product (Å; atoms in order): O5–H11 0.97, 1.36, 2.35; C1–H11 2.26, 1.27, 1.09